Computed activation energies (gas phase, no zero-point energy; closed-shell steps only; from a machine-learned potential, ±0.03 eV)

**C=CCC/C(C)=N/CO**
1. C=CCCC(=C)N=C.O; barrier 2.47 eV  (loss of water)
2. C=C1CCCCN1CO; barrier 2.49 eV
3. C=CC/C=C(\C)NCO; barrier 2.86 eV  ([1,3] hydrogen shift)

**C[C@H](Br)C(=O)N[C@@H](C)O**
1. CC(Br)C(=N)O.CC=O; barrier 1.30 eV  (loss of acetaldehyde)
2. C[C@H](Br)/C(O)=N\[C@@H](C)O; barrier 2.21 eV  ([1,3] hydrogen shift)
3. C/C=N/C(=O)C(C)Br.O; barrier 2.54 eV  (loss of water)
4. CC(Br)C(N)=O.CC=O; barrier 2.84 eV  (loss of acetaldehyde)
5. CC(O)N=C=O.CCBr; barrier 3.89 eV